Easiest reactions found, calculated (electronic energies, gas phase; products apart; closed-shell steps only; ±0.5 kcal/mol)

Reactions of C#COC1=C(OCC)CCC1

| product | barrier (kcal/mol) | reaction energy (kcal/mol) |
|---|---|---|
| C#COC1CCCC1=O.C=C | 47.2 | 7.4 |
| C=C=O.CCOC1=C=CCC1 | 64.7 | 26.7 |
| C#COC1=CCCC1.CC=O | 104.2 | 4.1 |

* * *

Reactions of C/N=C(\Cl)C(C)(O)/C=C\N

| product | barrier (kcal/mol) | reaction energy (kcal/mol) |
|---|---|---|
| C/N=C(Cl)/C(C)=C/C=N.O | 42.0 | 11.4 |

* * *

Reactions of CN(OO)C(C)(C)F

| product | barrier (kcal/mol) | reaction energy (kcal/mol) |
|---|---|---|
| C=NC(C)(C)F.OO | 45.9 | -13.8 |